[R]CC(=O)OC with methanethiol (addition): computed barriers against R (gas phase, electronic energies; relative to separate molecules; lowest routes found; ±0.6 kcal/mol)

R = formyl: COC(=O)CC=O.CS → COC(O)(CC=O)SC

R,barrier / kcal/mol,reaction energy / kcal/mol
ethynyl,39.8,+1.4
formyl,40.1,+3.5
chloromethyl,41.0,+5.5
trifluoromethoxy,41.2,+2.2
tert-butyl,39.6,+7.4
H,39.8,+5.1
cyclobutyl,42.5,+6.0